Isomers by computed energy, kcal/mol (gas phase, no zero-point energy; best shapes found; machine-learned potential)

CC(=O)C(=C=CCO)C#N < C/C(O)=C(/C#N)C#CCO < CC(=O)C(=C=N)C#CCO
0, 3 ± 1, 21 ± 1

---

C[C@@H](C(=O)S)[C@@H](N)O < C[C@@H](C(O)=S)[C@@H](N)O < C[C@@H]1[C@@H](N)O[C@]1(O)S
0, 2 ± 1, 17 ± 1

---

C=CC(=C=O)N=O < O=NC(O)=C1C=C1 < O=NC(=O)C1=CC1
0, 34 ± 2, 38 ± 2

---

CC1=C[C@@](N)(O)C[C@@H]1C=S < CC1=C[C@@](N)(O)[C@H](C=S)C1 < CC1=C[C@@](N)(O)[C@@H]2[C@@H](S)[C@H]12
0, 1 ± 1, 8 ± 1

---

CC1=CCC(C)(CCN)ON1 < C/C(=C/C=C(/C)NO)CCN < CC1=CCC(C)(CCN)[OH+][N-]1 < C=C1[CH-]CC(C)(CCN)O[NH2+]1
0, 12 ± 1, 45 ± 1, 57 ± 1

---

CC(=O)CCC(C)(C)Br < CC[C@@]1(Br)CC[C@@H](C)O1 < C[C@@H]1CC[C@@](C)(Br)CO1 < CCCCC(C)(Br)C=O
0, 1 ± 1, 3 ± 1, 10 ± 1

---

N#CCNC(N)=O < C=C=NNC(N)=O ≈ N#CC/C(N)=N\O < N#C/C=C(\N)NO < N#CC/C(N)=[NH+]/[O-] < N#CCC1(N)NO1 < N#CCC(=[NH2+])O[NH-]
0, 47 ± 1, 47 ± 1, 54 ± 1, 58 ± 1, 65 ± 1, 86 ± 1

---

O=CN(S)C1=CC1Br < O=C/[N+]([S-])=C1\CC1Br < C#CC(Br)O/C=N/S
0, 6 ± 1, 7 ± 1

---

C[C@@]12S[C@@H]1CSC2=S < CC1(S)C=CSC1=S < C[C@@]12C=CS[C@]1(S)S2 < CC1(/C=C\S)SC1=S < CC1C=[S+]C([S-])=C1S
0, 4 ± 1, 11 ± 1, 28 ± 1, 33 ± 2

---

C[B-]1=N[NH+]=C(C#N)C1 < C[B-]1=CC(=C=N)N=[NH+]1 < C[BH-](C=C=C=N)[N+]#N < CB1CC(=C=N)N=N1 < CB1CC2(C=N2)N=N1
0, 17 ± 1, 25 ± 1, 27 ± 1, 45 ± 1